Loss of water: 15 computed examples (electronic energies, gas phase; products apart; closed-shell steps only; machine-learned potential, ±0.6 kcal/mol)

barrier, reaction energy in kcal/mol
CC1=C[C@](C)(C(O)O)[C@H](O)C1 → CC1=C[C@](C)(C=O)[C@H](O)C1.O: 49, 11
CNC(O)(OC)ON → C/N=C(\OC)ON.O: 54, 13
CO[C@]1(O)COCC[C@]1(N)O → COC1(O)COCCC1=N.O: 62, 17
C#CSC(=O)CCN(C)O → C#CSC(=O)CCN=C.O: 64, -19
CO/C(=C\[SiH3])C1(O)CN1 → CO/C(=C\[SiH3])C1=NC1.O: 64, 18
C=C1CCOB1N(C)O → C=NB1OCCC1=C.O: 68, -16
C=C(C)C(C)(O)CF → C=C(C)C(=C)CF.O: 70, 14
C[C@H](N)[C@@](C)(Cl)CCO → C=C[C@](C)(Cl)[C@H](C)N.O: 70, 12
CCC[C@H](O)[C@@H](O)CBr → CCCC(O)/C=C/Br.O: 71, 18
C[C@@H](C[C@H](C)O)SCBr → C/C=C/C(C)SCBr.O: 71, 11
O[C@H]1CC[C@H]1C[SiH3] → O.[SiH3]CC1C=CC1: 75, 18
CO/C(N)=C\C(C)O → CC=C=C(N)OC.O: 78, 27
CCCC(C)(O)N=O → CC/C=C(/C)N=O.O: 80, 15
C[C@](O)(F)[C@@H](N)CN → C/C(F)=C(\N)CN.O: 84, 25
C/C=C(\O)COC(C)=C=O → CC=C=COC(C)=C=O.O: 88, 29